Computed reactions and their energies (gas phase, electronic energies; reactants and products apart; closed-shell steps only; machine-learned potential, ±0.6 kcal/mol)

reaction, reaction energy (kcal/mol)
BPC=C.FC1=CCC1Cl>>C=CPB[C@@H]1C[C@@H](Cl)[C@H]1F  -34.9
BPC=C.FC1=CCC1Cl>>F[C@@]12C[C@@H](P)B[C@@H]1C[C@H]2Cl  -52.0
BPC=C.FC1=CCC1Cl>>B/P=C/C[C@@]1(F)CC[C@@H]1Cl  -27.1
BPC=C.FC1=CCC1Cl>>BPCCC1CC(Cl)=C1F  -26.1
BPC=C.FC1=CCC1Cl>>BP[C@@H](C)[C@@H]1CC(Cl)=C1F  -26.4
BPC=C.FC1=CCC1Cl>>BP[C@@H](C)[C@]1(F)C=C[C@H]1Cl  -26.1
C=COC(=N)NO>>CC=O.N#CNO  +10.2
C=COC(=N)NO>>C=CO/C(N)=N\O  -2.4
C=COC(=N)NO>>CC=O.N=C=NO  +15.8
C=COC(=N)NO>>C#C.NC(=O)NO  +10.6
C=COC(=N)NO>>C=CO.N=C=NO  +25.0
C=COC(=N)NO>>C=CO.N#CNO  +19.4